Calculated relative energies of isomers, eV (gas phase, no zero-point energy; best shapes found; from a machine-learned potential, ±0.02 eV)

| isomer | energy |
|---|---|
| C=C=CC(=O)C(C)S/C=C\C | 0.00 |
| C=C=CC(=O)C(C)S/C=C/C | 0.00 |
| C=C=CC(=O)C(C)SCC=C | 0.08 |
| C=C=C=C1O[C@@H](C)CS[C@@H]1C | 0.38 |
| C=C=C1C[C@H]2SC[C@H](C)O[C@H]12 | 0.67 |
| C=C=C=C(O)C(C)SCC=C | 0.93 |
| C=CC#COC(C)CSC=C | 1.37 |

| isomer | energy |
|---|---|
| O=C(CCl)[C@@H]1C[C@H]1F | 0.00 |
| O/C(=C\C=C\F)CCl | 0.03 |
| O/C(CCl)=C1\CC1F | 0.94 |

| isomer | energy |
|---|---|
| CC(=O)SCC(C)C | 0.00 |
| CC(=O)CC(C)CS | 0.33 |
| C=C(O)SCC(C)C | 0.98 |

| isomer | energy |
|---|---|
| CSC(=O)CC1CC1 | 0.00 |
| COC(=S)CC1CC1 | 0.59 |
| CS/C(O)=C/C1CC1 | 0.80 |
| CS/C(O)=C\C1CC1 | 0.93 |